Calculated barriers (electronic energies, gas phase; closed-shell steps only)

reaction, barrier (kJ/mol)
CC1(C)[BH-](/[S+]=C/OC2CO2)C1=O>>CC1(C)[BH-](/[S+]=C/OCC=O)C1=O,260 ± 9
FC1C2=NCN1O2>>[O-]N1C[N+]#CC1F,26 ± 9
FC1C2=NCN1O2>>O=C=NC/N=C\F,31 ± 9
COC/C(C)=C(\F)CS>>C=C(C)C(F)CS.C=O,213 ± 3
COC/C(C)=C(\F)CS>>COC[C@H](C)[C@@]1(F)CS1,231 ± 3
COC/C(C)=C(\F)CS>>C=C(F)C(=C)COC.S,233 ± 3
COC/C(C)=C(\F)CS>>C=C(COC)C(F)CS,259 ± 9
COC/C(C)=C(\F)CS>>C=C(C)C(F)(CS)OC,275 ± 3
COC/C(C)=C(\F)CS>>C=C(F)/C(C)=C\OC.S,291 ± 3
COC/C(C)=C(\F)CS>>COCC(C)=C=CS.F,298 ± 3
COC/C(C)=C(\F)CS>>C.C/C(C=O)=C(/F)CS,379 ± 9
OCC(Cl)(Cl)C=S>>OC[C@]1(Cl)S[C@@H]1Cl,185 ± 2
OCC(Cl)(Cl)C=S>>SC1OCC1(Cl)Cl,198 ± 2
OCC(Cl)(Cl)C=S>>Cl.O/C=C(\Cl)C=S,237 ± 2
OCC(Cl)(Cl)C=S>>OC(Cl)(C=S)CCl,276 ± 2
OCC(Cl)(Cl)C=S>>C=O.S=CC(Cl)Cl,403 ± 2